Loss of propene: 10 computed examples (gas phase, electronic energies; products apart; closed-shell steps only; machine-learned potential)

(barrier, reaction energy; kcal/mol)
- CCC[O+](C)[B-](F)(F)F → C=CC.C[OH+][B-](F)(F)F: 56.8 ± 0.6, 18.3 ± 0.6
- C=CC(CCC)[SiH2]F → C/C=C/[SiH2]F.C=CC: 57.1 ± 0.6, 20.8 ± 0.6
- C=CCCCSN=C → C=CC.C=CSN=C: 58.3 ± 0.6, 24.1 ± 0.6
- C=CCC(F)(CC)CC(C)C → C/C=C(/F)CC(C)C.C=CC: 65.0 ± 0.8, 22.8 ± 0.8
- C=C(C)[SiH](C)NC → C/[NH+]=[Si-]/C.C=CC: 75.5 ± 2.1, 37.5 ± 0.5
- C=NN(SC)C(C)C → C=CC.C=NNSC: 77.5 ± 0.6, 22.2 ± 0.6
- C=C(C)[SiH](C)NC → C/N=[SiH]\C.C=CC: 79.2 ± 0.5, 52.0 ± 0.5
- CC(C)C(=O)C(C)CCBr → C=CC.CC(C=O)CCBr: 84.1 ± 0.7, 30.0 ± 0.7
- CC(C)=C(F)SCC(C)C → C=CC.CSC(F)=C(C)C: 90.2 ± 2.1, 26.2 ± 0.7
- CC(C)=C(F)SCC(C)C → C=CC.CC(C)(C)C(F)=S: 97.6 ± 2.1, 16.9 ± 0.7